Calculated reactions, lowest barriers found (electronic energies, gas phase; products apart; closed-shell steps only; machine-learned potential)

{
  "reactant": "CC(N)N1CCC1",
  "reactions_kcal_mol": [
    {
      "product": "C1CNC1.CC=N",
      "barrier": 57.0,
      "reaction_energy": 21.1,
      "error": 0.5
    },
    {
      "product": "C=C.C=NC(C)N",
      "barrier": 61.2,
      "reaction_energy": 15.2,
      "error": 2.1,
      "type": "retro-[2+2] cycloaddition"
    },
    {
      "product": "C1CNC1.C=CN",
      "barrier": 70.4,
      "reaction_energy": 24.1,
      "error": 0.5
    },
    {
      "product": "C=CN1CCC1.N",
      "barrier": 73.7,
      "reaction_energy": 16.2,
      "error": 0.5,
      "type": "loss of ammonia"
    },
    {
      "product": "C/C=N/CCCN",
      "barrier": 76.0,
      "reaction_energy": -10.3,
      "error": 0.5
    },
    {
      "product": "C.N=CN1CCC1",
      "barrier": 85.6,
      "reaction_energy": 9.1,
      "error": 2.1,
      "type": "loss of methane"
    }
  ]
}

{
  "reactant": "C[C@H]1CS[C@@](C)(P)N(C)O1",
  "reactions_kcal_mol": [
    {
      "product": "CC(=P)N(C)OC(C)CS",
      "barrier": 41.1,
      "reaction_energy": 10.5,
      "error": 0.7
    },
    {
      "product": "C=C(P)N(C)OC(C)CS",
      "barrier": 47.4,
      "reaction_energy": 16.2,
      "error": 0.8
    },
    {
      "product": "C[C@H]1CSP[C@H](C)N(C)O1",
      "barrier": 48.7,
      "reaction_energy": -14.2,
      "error": 0.7
    },
    {
      "product": "C=N[C@](C)(P)SC[C@H](C)O",
      "barrier": 57.1,
      "reaction_energy": -22.8,
      "error": 2.1
    },
    {
      "product": "C/C=C/SC(C)(P)N(C)O",
      "barrier": 73.9,
      "reaction_energy": 12.2,
      "error": 0.7
    }
  ]
}